Easiest reactions found, calculated (gas phase, electronic energies; products apart; closed-shell steps only)

CO/C=C(/C)C#N

| product | barrier (kJ/mol) | reaction energy (kJ/mol) |
|---|---|---|
| C=C(C)C#N.C=O | 327 ± 9 | 53 ± 2 |